Easiest reactions found, calculated (gas phase, electronic energies; products apart; closed-shell steps only)

From CC(=O)C/C(C)=C(\S)CCO
* CC1=C(CCO)SC(C)(O)C1, activation energy 41.1 ± 0.8 kcal/mol   energy change -6.3 ± 0.8 kcal/mol
* C=C(S)C(C)CC(C)=O.C=O, activation energy 50.1 ± 0.8 kcal/mol   energy change 24.2 ± 0.8 kcal/mol  (loss of formaldehyde)
* C=C(C)C(=S)CCO.CC=O, activation energy 57.3 ± 0.8 kcal/mol   energy change 27.6 ± 0.8 kcal/mol  (loss of acetaldehyde)
* CC(=C=S)CCO.CC(C)=O, activation energy 90.8 ± 0.8 kcal/mol   energy change 28.2 ± 0.8 kcal/mol  (loss of acetone)
* C=O.CC(=O)C/C(C)=C(/C)S, activation energy 96.2 ± 0.8 kcal/mol   energy change 21.4 ± 0.8 kcal/mol  (loss of formaldehyde)

From CCC1=NNCC1=O
* CCC1=C([O-])CN=[NH+]1, activation energy 63.1 ± 0.6 kcal/mol   energy change 16.0 ± 0.6 kcal/mol  ([1,2] hydrogen shift)
* CCc1n[nH]cc1O, activation energy 69.1 ± 0.6 kcal/mol   energy change -7.8 ± 0.6 kcal/mol  ([1,3] hydrogen shift)
* CC/C(N=N)=C1/CO1, activation energy 73.6 ± 0.6 kcal/mol   energy change 55.0 ± 0.6 kcal/mol  ([1,5] shift of a group)
* CCC1N=NCC1=O, activation energy 99.0 ± 2.1 kcal/mol   energy change 9.7 ± 0.6 kcal/mol  ([1,3] hydrogen shift)
* CCC1=NN2CC12O, activation energy 100.9 ± 0.6 kcal/mol   energy change 53.0 ± 0.6 kcal/mol